Loss of hydrogen fluoride: 15 computed examples (gas phase, electronic energies; products apart; closed-shell steps only; machine-learned potential, ±0.03 eV)

(barrier, reaction energy; eV)
- CC1(F)SCCC1=S → C=C1SCCC1=S.F: 2.14, 0.45
- CB(O)CC(F)OC(C)(C)C → CB(O)/C=C\OC(C)(C)C.F: 2.20, 0.66
- CC(O)(F)CCN → C=C(O)CCN.F: 2.28, 0.99
- BC[C@](C)(F)[C@@](N)(F)Cl → BCC(C)(F)C(=N)Cl.F: 2.31, 0.72
- NC/C=C(\F)NCBr → F.NCC=C=NCBr: 2.40, 0.90
- C#C[C@H]1OCCS[C@]1(C)F → C#CC1=C(C)SCCO1.F: 2.46, 0.29
- CC(C)(F)C(Cl)C1CC1 → C=C(C)C(Cl)C1CC1.F: 2.65, 0.76
- FC[C@H]1SS[C@@H]2N[C@]12Br → C=C1SS[C@@H]2N[C@]12Br.F: 3.03, 0.61
- C[BH2-][SH+]CC(F)F → C[BH2-][SH+]/C=C\F.F: 3.05, 1.00
- CN([C]C1=CC1)C(F)[SiH3] → CN([C]C1=CC1)C=[SiH2].F: 3.08, 1.30
- C/C(F)=C(/C)CCl → C=C=C(C)CCl.F: 3.15, 1.20
- C/C=C/C#CC(=O)F → CC=C=C=C=C=O.F: 3.17, 1.82
- C=C(F)C(OC)C(=O)Br → C=C=C(OC)C(=O)Br.F: 3.23, 0.92
- FC1=CNCC=CC1 → C1=CC=CCNC=1.F: 3.26, 1.48
- COC(C)/C(O)=C(/C)F → C=C=C(O)C(C)OC.F: 3.61, 1.32